Loss of isocyanic acid: 7 computed examples (gas phase, electronic energies; products apart, ions in contact; closed-shell steps only; ±0.7 kcal/mol)

reaction energy, barrier in kcal/mol
C=C(CS)N=C=O → C=C=CS.N=C=O: 33, 89
C#C[C@H](C(N)=O)[C@H](O)NC=C → C=C=CC(O)NC=C.N=C=O: 19, 60
CC/C(C(N)=O)=C1\CC1C → CC/C=C1\CC1C.N=C=O: 21, 77
NC(=O)[CH+]c1ccccc1 → N=C=O.[CH2+]c1ccccc1: 9, 69
CCC(CN)C(=N)O → CCCCN.N=C=O: 6, 84
C=NC(N)C(=O)N(N)C(N)=O → C=NC(N)/C(O)=N\N.N=C=O: 32, 44
[NH2+]=C([O-])c1ccc(-c2cccs2)cc1 → N=C=O.c1ccc(-c2cccs2)cc1: 18, 80